Isomers by computed energy, kJ/mol (gas phase, no zero-point energy; best shapes found; machine-learned potential, ±3 kJ/mol)

C=C[C@@H]1CC[C@]1(Cl)C(=O)F < C=C[C@@H]1[C@@H](C)[C@]1(Cl)C(=O)F < C=C[C@@H]1[C@@H](C)[C@@]1(Cl)C(=O)F < C=CC(C=C)/C(Cl)=C(\O)F
0, 11, 12, 104